Calculated start, saddle point and product (electronic energies, gas phase; ±6 kJ/mol)

O=CCC1C(=O)O[N+]1=O → O=C/C=C/C#[O+].O=[NH+][O-]

Start (Å)
C -0.018 0.518 0.381
C 0.586 -0.823 0.024
C -0.704 0.688 1.715
O -0.572 0.662 2.856
C 1.136 -0.734 -1.392
O 1.017 0.281 -2.027
H 0.622 1.357 0.099
H -0.133 -1.639 0.118
H 1.395 -1.026 0.731
H 1.632 -1.630 -1.786
O -2.047 0.967 0.959
N -1.399 0.776 -0.189
O -1.872 0.810 -1.248

Saddle point (Å), 371 kJ/mol above the start
C 0.195 0.686 0.432
C 0.751 -0.668 0.070
C -0.610 0.673 1.738
O -0.379 0.754 2.881
C 1.068 -0.886 -1.369
O 0.912 0.043 -2.132
H 0.766 1.578 0.181
H -0.969 -0.673 -0.378
H 1.077 -1.361 0.841
H 1.440 -1.871 -1.666
O -1.841 0.467 1.107
N -1.124 0.474 -0.243
O -1.644 0.991 -1.222

Product (Å), -21 kJ/mol from the start
C 0.436 -0.094 0.455
C 1.681 -0.599 0.352
C -0.237 -0.224 1.676
O -0.710 -0.343 2.685
C 2.373 -0.449 -0.985
O 1.776 0.039 -1.906
H -0.091 0.403 -0.355
H -3.799 0.998 -0.709
H 2.184 -1.094 1.174
H 3.407 -0.801 -1.055
O -2.596 0.285 0.609
N -2.808 0.847 -0.459
O -1.970 1.239 -1.243

Bond lengths, start to saddle to product (Å; atoms in order): C1–N12 1.52, 1.50, 3.50; C2–H8 1.09, 1.78, 5.81; C3–O11 1.57, 1.40, 2.64; H8–N12 2.74, 1.16, 1.03